Addition: 10 computed examples (gas phase, no zero-point energy; relative to separate molecules; closed-shell steps only; machine-learned potential)

reaction energy in kJ/mol
C/C=C(\S)OC.[C]1C=P[SiH2]O1>>C/C=C(/OC)SC1C=P[SiH2]O1  -296 ± 9
C=C=CN1CN1.CCC(=S)CS>>CC/C(=C/S)SC/C=C\N1CN1  -143 ± 4
C#CCCCS.OC(=S)CBr>>O=C(CBr)S/C=C/CCCS  -157 ± 3
CSc1ccco1.P/C=C/CSCl>>CSC1=C[C@@H]([C@@H](C=P)CSCl)CO1  -30 ± 4
C=C([SiH3])CS.CC([SiH3])CS>>C[C@@H]([SiH3])CS[C@](C)([SiH3])CS  -87 ± 3
BC(=C=O)CC.SSCCl>>B/C(CC)=C(\O)SSCCl  -32 ± 3
CC1(F)OCS1.O=C/C=C/O>>O/C=C\[C@@H](O)C[C@]1(F)OCS1  -32 ± 3
NC/C=C/[SiH3].NC1=C2CC2S1>>NC[C@@H](C[SiH3])[C@@]1(N)SC2=C1C2  -24 ± 3
NCCNC=S.[C]1C=NC=C=N1>>NCCN(C=S)C1=N[C]CN=C1  -95 ± 9
CN1S[C@@H]2C[C@@H]21.N=CC=C=CO>>N/C=C\C(=C/O)CN1S[C@@H]2C[C@@H]21  -180 ± 4